Lowest calculated barriers found (gas phase, electronic energies; reactants and products apart; closed-shell steps only)

C/C=C\OC1(C#N)C=CN1
* C[C@H](C=O)[C@@H]1C=C(C#N)N1, energy change -19.1 ± 0.7 kcal/mol, Ea = 37.7 ± 0.8 kcal/mol
* C/C=C\O[C@]1(C#N)[C@H]2CN21, energy change +15.4 ± 0.7 kcal/mol, Ea = 84.3 ± 2.1 kcal/mol
CC(C)(O)C(O)(Cl)/C=C/NO
* CC(C)(O)C(=O)/C=C/NO.Cl, energy change +5.1 ± 0.8 kcal/mol, Ea = 14.7 ± 0.8 kcal/mol
* CC(C)=O.ONC/C=C(\O)Cl, energy change +14.2 ± 0.8 kcal/mol, Ea = 56.4 ± 0.8 kcal/mol
* CC(C)(O)C(O)(Cl)C/C=N/O, energy change -13.4 ± 0.8 kcal/mol, Ea = 59.0 ± 0.8 kcal/mol
* CC1(C)O[C@H](CNO)[C@@]1(O)Cl, energy change +5.9 ± 0.8 kcal/mol, Ea = 80.4 ± 0.8 kcal/mol
* CC(C)(O)C(O)(Cl)C=C=N.O, energy change -16.2 ± 0.8 kcal/mol, Ea = 80.6 ± 0.8 kcal/mol
COCO.C[SiH2]C1=CN1
* COCO[SiH](C)C1=CN1.[H][H], energy change -18.8 ± 0.6 kcal/mol, Ea = 36.2 ± 0.7 kcal/mol
N[C@]1(Br)SC[C@H](S)C1=O
* Br.N=C1SCC(S)C1=O, energy change +15.1 ± 0.7 kcal/mol, Ea = 21.6 ± 0.6 kcal/mol
* N[C@@]1(S)SC[C@@H](Br)C1=O, energy change +4.1 ± 0.6 kcal/mol, Ea = 36.7 ± 0.6 kcal/mol
* NC(=S)C(=O)C(S)CBr, energy change +0.3 ± 0.6 kcal/mol, Ea = 52.3 ± 0.6 kcal/mol
* NC1(Br)SCC(S)=C1O, energy change +5.9 ± 0.6 kcal/mol, Ea = 78.9 ± 0.6 kcal/mol
C=C=C(C=C)SN
* C=C1CC=C1SN, energy change -5.1 ± 0.5 kcal/mol, Ea = 34.2 ± 0.5 kcal/mol
* C#C/C(=C\C)SN, energy change -1.3 ± 0.5 kcal/mol, Ea = 48.0 ± 0.5 kcal/mol
* C#CC(=S)C=C.N, energy change +8.4 ± 0.5 kcal/mol, Ea = 50.2 ± 0.5 kcal/mol
OC#C/C(S)=C\O
* O=CC(S)=C=CO, energy change -13.1 ± 0.5 kcal/mol, Ea = 35.2 ± 0.5 kcal/mol
* [O-]C#C/C([SH2+])=C\O, energy change +29.6 ± 0.5 kcal/mol, Ea = 45.8 ± 0.5 kcal/mol
* O/C=C(/[S-])C=C=[OH+], energy change +25.6 ± 2.1 kcal/mol, Ea = 56.5 ± 0.5 kcal/mol
CBN(C)CC
* C[BH2-]/[N+](C)=C/C, energy change +28.8 ± 0.4 kcal/mol, Ea = 56.5 ± 0.4 kcal/mol
* C.CCN1BC1, energy change +46.2 ± 0.4 kcal/mol, Ea = 81.1 ± 0.4 kcal/mol
* C.CB=NCC, energy change +10.7 ± 0.4 kcal/mol, Ea = 85.5 ± 0.5 kcal/mol
* C=C.CBNC, energy change +20.3 ± 0.4 kcal/mol, Ea = 91.8 ± 0.4 kcal/mol
* C.C=[N+]([CH2-])BC, energy change +66.3 ± 0.5 kcal/mol, Ea = 95.7 ± 2.1 kcal/mol
C=C(CC)C(=O)C(Br)SC
* C=C(CC)/C(O)=C/Br.C=S, energy change +32.3 ± 0.7 kcal/mol, Ea = 49.4 ± 0.8 kcal/mol
* C=C(CC)/C(O)=C\Br.C=S, energy change +39.9 ± 0.7 kcal/mol, Ea = 50.8 ± 0.7 kcal/mol
* C=C(CC)/C(O)=C(\Br)SC, energy change +7.6 ± 0.7 kcal/mol, Ea = 61.4 ± 0.8 kcal/mol
* CC/C(C)=C([O-])/C(Br)=[S+]/C, energy change +36.4 ± 2.1 kcal/mol, Ea = 64.6 ± 2.1 kcal/mol
CCC(CF)CC=O
* C/C=C\CF.C=CO, energy change +34.0 ± 0.6 kcal/mol, Ea = 64.4 ± 0.6 kcal/mol
* C=C(CC)CC=O.F, energy change +12.0 ± 0.6 kcal/mol, Ea = 65.1 ± 0.6 kcal/mol
* C=CO.CC/C=C/F, energy change +32.9 ± 0.6 kcal/mol, Ea = 66.5 ± 0.6 kcal/mol
* C=CO.CC/C=C\F, energy change +32.4 ± 0.6 kcal/mol, Ea = 66.8 ± 0.6 kcal/mol
* CCC(/C=C/O)CF, energy change +8.6 ± 0.6 kcal/mol, Ea = 70.0 ± 0.6 kcal/mol
* C=C(CC)CF.C=O, energy change +31.1 ± 0.6 kcal/mol, Ea = 74.7 ± 0.6 kcal/mol
* CCC(/C=C\O)CF, energy change +8.0 ± 0.6 kcal/mol, Ea = 75.7 ± 0.6 kcal/mol
* CCC(C)CC(=O)F, energy change -20.7 ± 0.6 kcal/mol, Ea = 84.8 ± 0.6 kcal/mol
* CC[C@H]1CCO[C@H]1F, energy change -8.2 ± 0.6 kcal/mol, Ea = 86.4 ± 0.6 kcal/mol
* CC[C@H]1C[C@@H](O)[C@@H]1F, energy change +9.2 ± 0.6 kcal/mol, Ea = 91.0 ± 0.6 kcal/mol
C=CP(CO)CCC
* C/C=P/CCC.C=O, energy change +18.7 ± 0.6 kcal/mol, Ea = 39.2 ± 0.6 kcal/mol
* CCCP1CCOC1, energy change -12.7 ± 0.6 kcal/mol, Ea = 64.8 ± 0.6 kcal/mol
* CCCP1COC1C, energy change +3.5 ± 0.6 kcal/mol, Ea = 67.8 ± 0.6 kcal/mol
* C=CP(=C)(O)CCC, energy change -5.2 ± 0.6 kcal/mol, Ea = 68.0 ± 0.6 kcal/mol
* CCCC1CP1CO, energy change -0.5 ± 0.6 kcal/mol, Ea = 77.2 ± 2.1 kcal/mol
* CC1CCCP1CO, energy change -19.1 ± 0.6 kcal/mol, Ea = 94.7 ± 0.6 kcal/mol
* C[C@H]1CP(CO)[C@H]1C, energy change -3.5 ± 0.6 kcal/mol, Ea = 95.8 ± 0.6 kcal/mol
O=C=CC1C=NO1
* O=C=C/C=C/N=O, energy change -4.0 ± 0.5 kcal/mol, Ea = 23.4 ± 0.5 kcal/mol
* O=C=C=C/C=N\O, energy change -0.4 ± 0.5 kcal/mol, Ea = 59.5 ± 0.5 kcal/mol
O=CC[C@H](C[C@H]1CO1)Oc1ccccc1
* CC(=O)CC(CC=O)Oc1ccccc1, energy change -28.3 ± 0.6 kcal/mol, Ea = 65.3 ± 2.1 kcal/mol